Lowest calculated barriers found (electronic energies, gas phase; reactants and products apart; closed-shell steps only)

Reactant: CS/C(CC#N)=C(/O)Br
Product: CSC1(C(=O)Br)CC1=N
Barrier: 41 ± 1 kcal/mol
Reaction energy: 19 ± 1 kcal/mol

Reactant: CS/C(CC#N)=C(/O)Br
Product: Br.CSC(=C=O)CC#N
Barrier: 49 ± 1 kcal/mol
Reaction energy: 11 ± 1 kcal/mol

Reactant: CS/C(CC#N)=C(/O)Br
Product: CSC(CC#N)C(=O)Br
Barrier: 60 ± 1 kcal/mol
Reaction energy: -16 ± 1 kcal/mol

Reactant: CS/C(CC#N)=C(/O)Br
Product: C[SH+]/C([CH-]C#N)=C(/O)Br
Barrier: 70 ± 1 kcal/mol
Reaction energy: 57 ± 1 kcal/mol

Reactant: CS/C(CC#N)=C(/O)Br
Product: CS/C(=C(/O)Br)C1C=N1
Barrier: 81 ± 2 kcal/mol
Reaction energy: 41 ± 1 kcal/mol

* * *

Reactant: COCC(=O)CCC=O
Product: COCC1(O)CC=CO1
Barrier: 45 ± 1 kcal/mol
Reaction energy: 4 ± 1 kcal/mol

Reactant: COCC(=O)CCC=O
Product: COCC1=CCC(O)O1
Barrier: 46 ± 1 kcal/mol
Reaction energy: 6 ± 1 kcal/mol

Reactant: COCC(=O)CCC=O
Product: CO/C=C1\CCC(O)O1
Barrier: 49 ± 1 kcal/mol
Reaction energy: 5 ± 1 kcal/mol

Reactant: COCC(=O)CCC=O
Product: COCC1CCC(=O)O1
Barrier: 60 ± 1 kcal/mol
Reaction energy: -18 ± 1 kcal/mol

Reactant: COCC(=O)CCC=O
Product: C=C(O)CCC=O.C=O
Barrier: 63 ± 1 kcal/mol
Reaction energy: 18 ± 1 kcal/mol

Reactant: COCC(=O)CCC=O
Product: CO/C=C(/O)CCC=O
Barrier: 70 ± 1 kcal/mol
Reaction energy: 12 ± 1 kcal/mol

Reactant: COCC(=O)CCC=O
Product: COCC(=O)C/C=C/O
Barrier: 71 ± 1 kcal/mol
Reaction energy: 10 ± 1 kcal/mol

Reactant: COCC(=O)CCC=O
Product: COC/C(O)=C/CC=O
Barrier: 75 ± 1 kcal/mol
Reaction energy: 10 ± 1 kcal/mol

Reactant: COCC(=O)CCC=O
Product: COCC(=O)C/C=C\O
Barrier: 79 ± 1 kcal/mol
Reaction energy: 6 ± 1 kcal/mol

Reactant: COCC(=O)CCC=O
Product: CO[C@H]1C(=O)CC[C@H]1O
Barrier: 84 ± 1 kcal/mol
Reaction energy: -8 ± 1 kcal/mol

* * *

Reactant: CC[SiH2]C=S.N/N=C1/C2=CC21
Product: CC[SiH2][C@H]1SN(N)C2=C3[C@H]2[C@@H]31
Barrier: 7 ± 1 kcal/mol
Reaction energy: -6 ± 1 kcal/mol

Reactant: CC[SiH2]C=S.N/N=C1/C2=CC21
Product: CC[Si@H](C=S)N(N)C1=C2C[C@@H]21
Barrier: 29 ± 1 kcal/mol
Reaction energy: -48 ± 1 kcal/mol

Reactant: CC[SiH2]C=S.N/N=C1/C2=CC21
Product: CC[Si@H](C=S)[C@@H]1C2=C(NN)[C@@H]21
Barrier: 43 ± 1 kcal/mol
Reaction energy: -35 ± 1 kcal/mol

* * *

Reactant: CP(C)C(=O)CCC(=O)CCl
Product: CP(C)C1(O)CC=C(CCl)O1
Barrier: 46 ± 1 kcal/mol
Reaction energy: 10 ± 1 kcal/mol

Reactant: CP(C)C(=O)CCC(=O)CCl
Product: CP(C)C(C=O)CC(=O)CCl
Barrier: 72 ± 1 kcal/mol
Reaction energy: 4 ± 1 kcal/mol

Reactant: CP(C)C(=O)CCC(=O)CCl
Product: CP(C)C(=O)C/C=C(\O)CCl
Barrier: 80 ± 1 kcal/mol
Reaction energy: 8 ± 1 kcal/mol

Reactant: CP(C)C(=O)CCC(=O)CCl
Product: CCC(=O)P(C)C.O=C=CCl
Barrier: 93 ± 1 kcal/mol
Reaction energy: 38 ± 1 kcal/mol

* * *

Reactant: CC(=O)CN1NS1.N[C@H]1O[C@]1(O)Br
Product: C[C@](O)(CN1NS1)O[C@]1(Br)O[C@@H]1N
Barrier: 38 ± 1 kcal/mol
Reaction energy: -9 ± 1 kcal/mol

* * *

Reactant: C#CC(N)=O.[SiH4]
Product: C=C=C(N)O[SiH3]
Barrier: 29 ± 1 kcal/mol
Reaction energy: -28 ± 1 kcal/mol

Reactant: C#CC(N)=O.[SiH4]
Product: NC(O)=C=C[SiH3]
Barrier: 48 ± 1 kcal/mol
Reaction energy: -8 ± 1 kcal/mol

* * *

Reactant: C#CC(C)=O.CS
Product: CSC=C=C(C)O
Barrier: 27 ± 1 kcal/mol
Reaction energy: -18 ± 1 kcal/mol

Reactant: C#CC(C)=O.CS
Product: C#CC(C)(O)SC
Barrier: 35 ± 1 kcal/mol
Reaction energy: -11 ± 1 kcal/mol

Reactant: C#CC(C)=O.CS
Product: CS/C=C/C(C)=O
Barrier: 35 ± 1 kcal/mol
Reaction energy: -43 ± 1 kcal/mol

Reactant: C#CC(C)=O.CS
Product: C=C(SC)C(C)=O
Barrier: 56 ± 2 kcal/mol
Reaction energy: -40 ± 1 kcal/mol

Reactant: C#CC(C)=O.CS
Product: CC(O)=C=CCS
Barrier: 64 ± 1 kcal/mol
Reaction energy: -16 ± 1 kcal/mol

* * *

Reactant: CON1C[C@H](C)[C@@]12C=N2
Product: CON1C[C@H](C)[C@H]1C#N
Barrier: 44 ± 1 kcal/mol
Reaction energy: -39 ± 1 kcal/mol

Reactant: CON1C[C@H](C)[C@@]12C=N2
Product: CO.C[C@H]1C=N[C@]12C=N2
Barrier: 58 ± 1 kcal/mol
Reaction energy: -13 ± 1 kcal/mol